Computed reactions, easiest found (gas phase, no zero-point energy; reactants and products apart; closed-shell steps only; machine-learned potential, ±4 kJ/mol)

Start: CC(=O)Oc1ccc(C(F)F)s1
* C=C=O.Oc1ccc(C(F)F)s1, ΔE = 146 kJ/mol   Ea = 266 kJ/mol
* C=C(O)Oc1ccc(C(F)F)s1, ΔE = 110 kJ/mol   Ea = 319 kJ/mol
* CC(=O)OC(=S)C=C=CC(F)F, ΔE = 156 kJ/mol   Ea = 442 kJ/mol

* * *

Start: CN(C)c1ccc([Si](C)(C)C)s1
* CN(C)C(=S)C=C=C[Si](C)(C)C, ΔE = 128 kJ/mol   Ea = 363 kJ/mol

* * *

Start: COC(=O)c1ccc(OC(C)=O)s1
* C=C=O.COC(=O)C1=CCC(=O)S1, ΔE = 137 kJ/mol   Ea = 249 kJ/mol

* * *

Start: C=C(C)SCBr.C=C/C=C/SN
* C[C@]1(SCBr)CC=C[C@@H](SN)C1, ΔE = -168 kJ/mol   Ea = 100 kJ/mol
* C=C=CC(SN)C(C)(C)SCBr, ΔE = -21 kJ/mol   Ea = 211 kJ/mol
* C=C/C=C/SNC(C)(C)SCBr, ΔE = -87 kJ/mol   Ea = 243 kJ/mol